Isomers, calculated energies in eV (gas phase, electronic energies; best shapes found; machine-learned potential)

C=CC(C)(N)CNPCF < CC(=N)C(C)N(C)PCF ≈ CCN(CC(C)=N)PCF ≈ CCC(C)(N)C/N=P/CF < C[C@H]1N(PCF)C[C@@]1(C)N
0.00, 0.01 ± 0.03, 0.01 ± 0.03, 0.01 ± 0.03, 0.17 ± 0.03

C/[O+]=C\P(C)C < CC1[O+](C)P1C < C[OH+]C#P(C)C
0.00, 0.24 ± 0.02, 2.83 ± 0.02

CCC1=CCCC1=O < CCC1=CCC=C1O < CCC1=C(O)C=CC1 < CCC1=C(O)CC=C1
0.00, 0.59 ± 0.01, 0.65 ± 0.01, 0.67 ± 0.01

C1C[SiH2]N1 < C=CN[SiH3] < N/C=C\[SiH3] ≈ N=CC[SiH3] < [NH2+]=CC[SiH2-]
0.00, 0.07 ± 0.01, 0.51 ± 0.01, 0.51 ± 0.01, 1.81 ± 0.01